Computed reactions, easiest found (gas phase, electronic energies; products apart)

From CC(=O)[C@H]1[C@@H]2[C@@H](P)ON21

| product | barrier (kcal/mol) | reaction energy (kcal/mol) | kind |
|---|---|---|---|
| CC(=O)C1C=N1.O=CP | 33.8 ± 2.1 | -17.4 ± 0.6 | retro-[2+2] cycloaddition |
| CC(=O)C1NOC=C1P | 63.4 ± 0.7 | -35.0 ± 0.6 |  |